Loss of propene: 5 computed examples (gas phase, no zero-point energy; products apart; closed-shell steps only; machine-learned potential, ±0.7 kcal/mol)

reaction energy in kcal/mol
CC/N=C(\CC)NC(C)C | C=CC.CCNC(=N)CC | 19.1
CCCC(C)(N)/N=C/O | C/C(N)=N\CO.C=CC | 26.2
C/C(N)=C/C(C)(CF)C(C)C | C/C(=C/C(C)N)CF.C=CC | 28.6
CC(C)OP(C)N | C=CC.CP(N)O | 17.1
CC/N=C(\CC)NC(C)C | C=CC.CC/N=C(/N)CC | 21.2